Computed reactions, easiest found (electronic energies, gas phase; products apart; closed-shell steps only; machine-learned potential)

{"reactant": "CC/C(=C/C=C(/C)N)CO", "reactions_kj_mol": [{"product": "CCC(/C=C\\C(C)=N)CO", "barrier": 143, "reaction_energy": 12, "error": 3, "type": "[1,5] hydrogen shift"}, {"product": "CCC1=CCC(C)(N)OC1", "barrier": 197, "reaction_energy": -51, "error": 3}, {"product": "C=C(N)/C=C/C(CC)CO", "barrier": 367, "reaction_energy": 15, "error": 3, "type": "[1,5] hydrogen shift"}]}
{"reactant": "CC1=C([SiH3])P1", "reactions_kj_mol": [{"product": "CC1P=C1[SiH3]", "barrier": 219, "reaction_energy": -9, "error": 2, "type": "[1,3] hydrogen shift"}, {"product": "CC(P)=C=[SiH2]", "barrier": 257, "reaction_energy": 86, "error": 8}, {"product": "C=C1P=C1[SiH3].[H][H]", "barrier": 262, "reaction_energy": 157, "error": 1, "type": "loss of hydrogen"}, {"product": "CC1=PC1[SiH3]", "barrier": 305, "reaction_energy": -2, "error": 8, "type": "[1,3] hydrogen shift"}]}
{"reactant": "C=CC(C)(F)C1(C)CC1", "reactions_kj_mol": [{"product": "C=CC(=C)C1(C)CC1.F", "barrier": 238, "reaction_energy": 55, "error": 3, "type": "loss of hydrogen fluoride"}, {"product": "C/C=C(/C)F.CC1=CC1", "barrier": 308, "reaction_energy": 194, "error": 3}, {"product": "C=C[C@H](C)[C@@](C)(F)C=C", "barrier": 311, "reaction_energy": -17, "error": 9}, {"product": "C=CC(C)(F)C(=C)CC", "barrier": 332, "reaction_energy": -18, "error": 9}, {"product": "C[C@]12CC[C@H](C1)[C@@]2(C)F", "barrier": 333, "reaction_energy": -73, "error": 9}, {"product": "C=C(F)C(C)C1(C)CC1", "barrier": 413, "reaction_energy": 2, "error": 3}, {"product": "CC1(F)CCCC12CC2", "barrier": 433, "reaction_energy": -70, "error": 3}]}
{"reactant": "CCC(=N)/C(=C/O)O/C=N/C", "reactions_kj_mol": [{"product": "CCC(=N)[C@]1(C=O)O[C@H]1NC", "barrier": 94, "reaction_energy": 45, "error": 3}]}